Lowest calculated barriers found (gas phase, no zero-point energy; products apart; closed-shell steps only)

# C=CC1CCN1C(CC)CC

| product | barrier (kcal/mol) | reaction energy (kcal/mol) | kind |
|---|---|---|---|
| C/C=C/CCN=C(CC)CC | 43.7 ± 0.8 | -16.7 ± 0.8 |  |
| C=CC=C.C=NC(CC)CC | 50.3 ± 2.1 | +9.6 ± 0.8 | retro-[2+2] cycloaddition |
| C=[C-]C1CC[NH+]1C(CC)CC | 65.5 ± 0.8 | +62.3 ± 0.8 | [1,3] hydrogen shift |


# CC(N)C#CF

| product | barrier (kcal/mol) | reaction energy (kcal/mol) | kind |
|---|---|---|---|
| CC1[C-]=C(F)[NH2+]1 | 45.7 ± 0.4 | +37.3 ± 0.4 | ring closure (ring of 4) |
| C#CF.CC=N | 68.7 ± 0.4 | +20.1 ± 0.4 |  |
| CC(N)=C=CF | 71.9 ± 0.4 | -20.3 ± 0.4 | [1,3] hydrogen shift |
| C=CC#CF.N | 73.7 ± 0.4 | +14.8 ± 0.4 | loss of ammonia |


# C/C=C1\CC1(C)OCO

| product | barrier (kcal/mol) | reaction energy (kcal/mol) | kind |
|---|---|---|---|
| C/C=C1\CC1(C)O.C=O | 49.6 ± 0.4 | +17.3 ± 0.4 | loss of formaldehyde |
| C=C/C(C)=C(/C)OCO | 54.3 ± 2.0 | -19.8 ± 0.4 |  |


# CN(N)B(C=O)CF

| product | barrier (kcal/mol) | reaction energy (kcal/mol) | kind |
|---|---|---|---|
| CN(N)BCF.[C-]#[O+] | 28.8 ± 0.6 | +0.7 ± 0.6 | loss of carbon monoxide |
| CN1NC(O)B1CF | 56.7 ± 0.6 | +12.8 ± 0.6 |  |
| NN1CC(O)B1CF | 90.4 ± 0.6 | +10.6 ± 0.6 |  |


# C#CSC(C=C)/C=C/O

| product | barrier (kcal/mol) | reaction energy (kcal/mol) | kind |
|---|---|---|---|
| O/C=C/C=C/CC=C=S | 19.6 ± 0.6 | -20.9 ± 0.6 | [3,3] sigmatropic shift |
| C=C/C=C/C(O)C=C=S | 19.8 ± 0.6 | -17.5 ± 0.6 | [3,3] sigmatropic shift |
| O/C=C/[C@H]1C[C@@H]1C=C=S | 47.1 ± 0.6 | -10.8 ± 0.6 |  |
| C=C=C/C=C/O.C=C=S | 48.5 ± 0.6 | +15.3 ± 0.6 |  |
| C#CS[C@H]1[C@@H](C)[C@@H]1C=O | 60.1 ± 0.6 | -6.2 ± 0.6 |  |


# COC(C)(CN(O)SC)NN

| product | barrier (kcal/mol) | reaction energy (kcal/mol) | kind |
|---|---|---|---|
| COC(C)(/C=N/SC)NN.O | 49.8 ± 0.8 | -27.1 ± 0.8 | loss of water |
| COC(C)(CN=O)NN.CS | 57.6 ± 2.1 | +18.8 ± 0.8 | loss of methanethiol |
| COC(C)(/C=N/O)NN.CS | 62.1 ± 2.1 | +2.7 ± 0.8 | loss of methanethiol |
| C[OH+][C-](C)CN(O)SC.N=N | 102.8 ± 0.8 | +100.1 ± 0.8 |  |